Isomers by computed energy, eV (gas phase, no zero-point energy; best shapes found; ±0.02 eV)

isomer,energy
C=C1CSSC(=O)C1,0.00
O=C1SSC[C@@H]2C[C@H]12,0.27
C=C1C=C(O)SSC1,0.48
C=C(C=S)CC(=O)S,0.68
C=C(C=S)CC(O)=S,0.76
C#CCSSC(=C)O,2.04

isomer,energy
CC(=C=CC(N)=O)[SiH2]O,0.00
CC1=C(C(O)C(N)=O)[SiH2]1,1.88
CC1=C(C(O)C(=N)O)[SiH2]1,2.59
CC1=C(/C(O)=C(/N)O)[SiH2]1,2.65

isomer,energy
C=C1C[C@@H](F)C[C@@H](CC)C1,0.00
C=C(C)CC(F)C/C=C/C,0.91
C=C(C)CC(F)/C=C/CC,0.96

isomer,energy
C/C=C1\COC(S)C1,0.00
C/C=C(/C=C/S)CO,0.33
C=C/C(=C\CS)CO,0.44
C/C=C(\CO)CC=S,0.50
C[C@@H]1C(CO)=C[C@H]1S,0.74
CCC1(/C=C/S)CO1,0.83